Lowest calculated barriers found (electronic energies, gas phase; reactants and products apart; ±0.6 kcal/mol)

N=C1CC=NC1.O=C=CBr
* N=C1C=NC(C(=O)CBr)C1, ΔE = -37.0 kcal/mol; barrier 40.0 kcal/mol
* N=C1C=N[C@@H]([C@H](Br)C=O)C1, ΔE = -33.1 kcal/mol; barrier 42.1 kcal/mol
* N=C1C=N[C@@H]([C@@H](Br)C=O)C1, ΔE = -34.2 kcal/mol; barrier 42.5 kcal/mol


CNC1=NCS1
* C=NC(=S)NC, ΔE = -8.3 kcal/mol; barrier 19.2 kcal/mol
* C=S.CNC#N, ΔE = +21.9 kcal/mol; barrier 43.9 kcal/mol
* CN1CSC1=N, ΔE = -2.8 kcal/mol; barrier 78.9 kcal/mol